Retro-[4+2] cycloaddition, calculated barrier and reaction energy (gas phase, electronic energies; products apart; machine-learned potential)

barrier, reaction energy in kcal/mol
NC1CNC(S)=C=N1 → C=CN.N#CC(=N)S: 19.1 ± 0.6, -20.3 ± 0.6
CN[C@@]12C=C[C@@H](CN1)N2 → C=N.CNc1ccc[nH]1: 25.5 ± 0.6, 0.0 ± 0.6
OC1C=COCO1 → C=O.O=C/C=C/O: 34.7 ± 0.3, 19.1 ± 0.3
OC1=C(F)SSCC1 → C=C(O)C(F)=S.C=S: 39.8 ± 0.6, 34.1 ± 0.6
C=C1SC(=O)OC(Cl)=C1F → C=C=C(F)C(=O)Cl.O=C=S: 40.2 ± 0.7, 6.8 ± 0.7
O[C@@H]1OCN=N[C@H]1Br → C=N/N=C\Br.O=CO: 47.5 ± 0.6, -1.2 ± 0.6